Calculated reaction energies (electronic energies, gas phase; products apart; machine-learned potential, ±0.6 kcal/mol)

CC1=C[C:1](=O)[PH:2][O:3][NH:4]1 → CC(C=[C:1]=O)=[NH:4].[PH:2]=[O:3] (retro-[4+2] cycloaddition): broken C1–P2, O3–N4; energy change 0.0 kcal/mol

CC1=CC(=[O:1])[PH:2]ON1 → CC1=CC([OH:1])=[P:2]ON1 ([1,3] hydrogen shift): broken P2–H3; formed O1–H3; energy change +9.2 kcal/mol